Partners for C=CC/C=C/O: lowest computed barriers found (gas phase, electronic energies; reactants and products apart)

- methyl vinyl ether → C=C/C=C/[C@@H](O)[C@@H](C)OC (barrier 38.5 ± 0.4 kcal/mol, reaction energy -25.3 ± 0.4 kcal/mol)
- methanethiol → CSC(C)C/C=C/O (barrier 43.9 ± 0.6 kcal/mol, reaction energy -24.6 ± 0.6 kcal/mol)
- hydrogen chloride → C=CCCC(O)Cl (barrier 25.3 ± 0.5 kcal/mol, reaction energy -20.6 ± 0.5 kcal/mol)
- phosphine → C=CCCC(O)P (barrier 44.7 ± 0.5 kcal/mol, reaction energy -20.2 ± 0.5 kcal/mol)
- 1,3-butadiene → C=CC[C@@H]1CC=CC[C@H]1O (barrier 25.0 ± 0.5 kcal/mol, reaction energy -41.9 ± 0.4 kcal/mol)
- silane → C=CC/C=C/O[SiH3].[H][H] (barrier 40.2 ± 0.5 kcal/mol, reaction energy -14.7 ± 0.5 kcal/mol)
- imidazole → C=CC[C@@H](C=O)[C@H]1CNC=N1 (barrier 35.9 ± 0.8 kcal/mol, reaction energy -11.7 ± 0.8 kcal/mol)
- hydroxylamine → C=CCCC=O.[NH3+][O-] (barrier 20.7 ± 0.6 kcal/mol, reaction energy 16.1 ± 0.6 kcal/mol)
- ethanol → C=CCCC(O)OCC (barrier 49.9 ± 0.4 kcal/mol, reaction energy -21.8 ± 0.4 kcal/mol)
- formonitrile oxide → C=CC[C@@H]1C=NO[C@H]1O (barrier 12.4 ± 0.7 kcal/mol, reaction energy -50.8 ± 0.6 kcal/mol)